Loss of hydrogen chloride: 12 computed examples (electronic energies, gas phase; relative to separate molecules; closed-shell steps only)

(barrier; eV)
C#CC(Cl)(NC)OCCl | C#C/C(=N\C)OCCl.Cl | 0.51 ± 0.03
CCSC(Cl)(Br)NC | CCS/C(Br)=N/C.Cl | 0.80 ± 0.02
C=C(C)NCl.C=C1CNP1 | C=C(C)[NH-].C=C1C[NH+]=P1.Cl | 0.89 ± 0.09
CBN(CC)CC(C)=C=NCl | CBN(/C=C(\C)C#N)CC.Cl | 1.07 ± 0.09
C[C@@]1(Cl)NC[C@@H](Cl)[C@@]1(O)Cl | C[C@@]1(Cl)NC[C@@H](Cl)C1=O.Cl | 1.73 ± 0.03
C[C@@H]1C(=N[C@](Cl)(Br)C=N)[C@H]1C | CC1=C(/N=C(\Br)C=N)C1C.Cl | 2.03 ± 0.03
C=C(C)C1(Cl)CP1 | C=C(C)C1=PC1.Cl | 2.26 ± 0.02
CCOCC(C)Cl | C/C=C\OCC.Cl | 2.49 ± 0.02
CCOCC(C)Cl | C/C=C/OCC.Cl | 2.52 ± 0.02
C[C@@]1(Cl)NC[C@@H](Cl)[C@@]1(O)Cl | C[C@@]1(Cl)NC=C[C@@]1(O)Cl.Cl | 2.82 ± 0.03
P[C@@H]1C[C@@H]1Cl | C1[C@@H]2P[C@H]12.Cl | 3.23 ± 0.02
C[Si](C)(Cl)CC=O | C=[Si](C)CC=O.Cl | 3.53 ± 0.02